Loss of methane, calculated (gas phase, no zero-point energy; products apart, ions in contact; closed-shell steps only; machine-learned potential, ±0.7 kcal/mol)

barrier, reaction energy in kcal/mol
COC[O+]=C=NC[SiH3] | C.O=C[O+]=C=NC[SiH3] | 71 | 3
C[BH2-][O+](C)Cc1ccc(C(F)(F)F)cc1 | C.CBOCc1ccc(C(F)(F)F)cc1 | 63 | -42
CCS/C(=C(\C)O)C(C)C | C.CCSC(=C=O)C(C)C | 90 | 13
CO[Si](C)(CSC)C(C)=N | C.CO[Si](C)(C#N)CSC | 94 | -8